[1,3] hydrogen shift: 6 computed examples (electronic energies, gas phase; closed-shell steps only; from a machine-learned potential)

(barrier, reaction energy; kJ/mol)
CC(=O)C(=O)Cc1ccncc1 → C=C(O)C(=O)Cc1ccncc1: 303 ± 4, 22 ± 4
CN(P)C1(C)CC1 → C[NH+](P)C1(C)[CH-]C1: 316 ± 2, 311 ± 2
CCCC(=O)C(=O)CBr → CC/C=C(\O)C(=O)CBr: 311 ± 3, 7 ± 3
CC(=O)C(=O)CCCO → CC(=O)/C(O)=C/CCO: 317 ± 2, 12 ± 2
CSCC(=O)C(=O)CC=O → CSCC(=O)/C(O)=C\C=O: 273 ± 3, 19 ± 3
C[Si](C)(C)CC(=O)C(=O)CC(F)(F)F → C[Si](C)(C)/C=C(\O)C(=O)CC(F)(F)F: 276 ± 4, 20 ± 4